Calculated barriers (electronic energies, gas phase; relative to separate molecules; closed-shell steps only; from a machine-learned potential)

From C=C1[C@@H](F)CO[C@@]1(S)C=N
→ C=C(C(=S)C=N)C(F)CO: Ea = 43.0 ± 0.7 kcal/mol


From CSC(=N)C(C)(CN)SC
→ C=S.CS/C(N)=C(\C)CN: Ea = 40.2 ± 0.7 kcal/mol
→ C=S.CS/C(N)=C(/C)CN: Ea = 42.3 ± 0.7 kcal/mol
→ C=N.CS/C(C)=C(\N)SC: Ea = 47.6 ± 0.7 kcal/mol
→ CS.CSC(C)(C#N)CN: Ea = 60.1 ± 0.7 kcal/mol


From C[C@@H](CN)[C@](N)(S)CO
→ C[C@@H](CN)[C@]([NH3+])([S-])CO: Ea = 27.9 ± 0.6 kcal/mol
→ CC(CN)C(=N)CO.S: Ea = 47.6 ± 0.6 kcal/mol
→ C=C(C)C(N)(S)CO.N: Ea = 69.8 ± 0.6 kcal/mol
→ CCCN.NC(=S)CO: Ea = 73.0 ± 0.6 kcal/mol


From C=CC(C)(CO)B(C)N
→ CB(N)C/C=C(\C)CO: Ea = 40.0 ± 0.7 kcal/mol
→ C/C=C(\C)B(C)N.C=O: Ea = 42.2 ± 0.6 kcal/mol
→ C/C=C(/C)B(C)N.C=O: Ea = 43.7 ± 0.6 kcal/mol
→ C=CC(=C)CO.CBN: Ea = 62.2 ± 0.7 kcal/mol
→ CB(N)[C@@]1(C)CO[C@H]1C: Ea = 69.2 ± 0.7 kcal/mol
→ CB(N)[C@@]1(C)CO[C@@H]1C: Ea = 70.7 ± 0.7 kcal/mol
→ CB(N)C1(C)CCOC1: Ea = 75.7 ± 0.6 kcal/mol
→ CC1(CO)CCCB1N: Ea = 76.0 ± 2.1 kcal/mol
→ CB1NCCC1(C)CO: Ea = 88.6 ± 0.7 kcal/mol


From C#CC(C)(N)N.OC#CC#CF
→ CC(N)(N)C1=CC(F)=C=C=C1O: Ea = 12.2 ± 0.9 kcal/mol


From C[C@@H](C=N)[C@@H](C)O[SiH3]
→ C/C=C/N.C=CO[SiH3]: Ea = 56.9 ± 0.6 kcal/mol
→ C/C=C(\C)C=N.O[SiH3]: Ea = 62.7 ± 0.6 kcal/mol
→ C=CC(C)C=N.O[SiH3]: Ea = 67.3 ± 0.6 kcal/mol
→ CC(=O)C(C)C=N.[SiH4]: Ea = 74.3 ± 0.6 kcal/mol
→ CCC(C)C=N.O=[SiH2]: Ea = 83.8 ± 0.6 kcal/mol


From C=C(C[SiH2]N)/C(C)=N\O
→ C/C(C[SiH2]N)=C(/C)N=O: Ea = 34.3 ± 0.6 kcal/mol
→ C=C(C[SiH](N)O)C(C)=N: Ea = 58.7 ± 0.6 kcal/mol


From CC1=NC1C=N.CNC(Cl)N=O
→ CN/C(Cl)=N/O[C@@]1(C)N[C@@H]1C=N: Ea = 22.0 ± 0.9 kcal/mol


From C=CN/C(C)=C\CS
→ C=C/N=C(\C)C=C.S: Ea = 30.2 ± 0.6 kcal/mol
→ C=C/N=C(\C)CCS: Ea = 38.4 ± 0.6 kcal/mol
→ C=CN[C@@H](C)[C@H]1CS1: Ea = 62.7 ± 0.6 kcal/mol
→ C=C=CCS.CC=N: Ea = 75.7 ± 0.6 kcal/mol


From CCC(=C=O)C1CS1
→ CC/C(C=O)=C/C=S: Ea = 38.5 ± 0.6 kcal/mol
→ CCC(=C=O)CC=S: Ea = 47.9 ± 0.6 kcal/mol
→ CCC1=CSCC1=O: Ea = 55.1 ± 0.6 kcal/mol
→ C=C(S)C(=C=O)CC: Ea = 61.1 ± 2.1 kcal/mol
→ C=C.OC#CC1CS1: Ea = 71.8 ± 0.6 kcal/mol


From CC(C)(CS)N(Br)CN
→ CC(C)(CS)NC=[NH2+].[Br-]: Ea = 50.9 ± 2.1 kcal/mol
→ CC(C)(Br)N(CN)CS: Ea = 52.2 ± 0.6 kcal/mol
→ CC1(C)C(S)[NH+]1CN.[Br-]: Ea = 57.6 ± 0.7 kcal/mol
→ C=S.CC(C)N(Br)CN: Ea = 77.2 ± 0.6 kcal/mol


From C=C=C(N)SC/C=N/C(=C)C
→ CC1=NC2CSC(N)=C2CC1: Ea = 24.0 ± 0.8 kcal/mol
→ C=C=C(N)SCC1CC(C)=N1: Ea = 37.1 ± 0.8 kcal/mol
→ C=C=C1NC(NC(=C)C)CS1: Ea = 43.2 ± 0.8 kcal/mol
→ C=C(C)/N=C/CS.C=C=C=N: Ea = 59.0 ± 2.1 kcal/mol